Isomers, calculated energies in kJ/mol (gas phase, electronic energies; best shapes found; from a machine-learned potential, ±2 kJ/mol)

| isomer | energy |
|---|---|
| CC(Br)c1cccs1 | 0 |
| BrCCc1cccs1 | 4 |
| C/C(Br)=C1\C=CCS1 | 61 |
| Br[C@@H]1C[C@@]12C=CCS2 | 137 |
| C=C=CC(=S)C(C)Br | 188 |
| CC(Br)C=C=CC=S | 193 |
| CC(Br)=C=C/C=C\S | 205 |

| isomer | energy |
|---|---|
| CC1(C)CC(Br)CC1=N | 0 |
| CC(C)CC(Br)CC#N | 4 |
| CC(C)CC(Br)C=C=N | 110 |